Lowest calculated barriers found (gas phase, electronic energies; reactants and products apart; closed-shell steps only; from a machine-learned potential)

reactant: NNCOCC1(CC=S)CC1
product: C=NN.OCC1(CC=S)CC1
reaction energy: +45 ± 3 kJ/mol
barrier: 237 ± 3 kJ/mol

reactant: NNCOCC1(CC=S)CC1
product: CC/C(=C\C=S)COCNN
reaction energy: -40 ± 3 kJ/mol
barrier: 346 ± 9 kJ/mol

reactant: NNCOCC1(CC=S)CC1
product: CC/C(=C\OCNN)CC=S
reaction energy: -32 ± 3 kJ/mol
barrier: 347 ± 9 kJ/mol

reactant: NNCOCC1(CC=S)CC1
product: CC1(CC=S)CC1.NNC=O
reaction energy: -50 ± 3 kJ/mol
barrier: 388 ± 9 kJ/mol


reactant: COC#CC1=C(Cl)COC1
product: C=C(Cl)C(C#COC)C=O
reaction energy: +14 ± 3 kJ/mol
barrier: 268 ± 9 kJ/mol


reactant: CCC(S)OCC(C)=O
product: CC[C@H]1OC[C@@](C)(O)S1
reaction energy: -39 ± 3 kJ/mol
barrier: 154 ± 3 kJ/mol

reactant: CCC(S)OCC(C)=O
product: CC(=O)CO.CCC=S
reaction energy: +56 ± 3 kJ/mol
barrier: 171 ± 3 kJ/mol

reactant: CCC(S)OCC(C)=O
product: C.CCC1OCC(=O)S1
reaction energy: -17 ± 3 kJ/mol
barrier: 295 ± 3 kJ/mol

reactant: CCC(S)OCC(C)=O
product: CCC(OC)SC(C)=O
reaction energy: -26 ± 3 kJ/mol
barrier: 310 ± 3 kJ/mol

reactant: CCC(S)OCC(C)=O
product: CC.CC(=O)COC=S
reaction energy: +51 ± 3 kJ/mol
barrier: 331 ± 3 kJ/mol


reactant: O=CCOC(F)=S
product: O=C(F)SC1CO1
reaction energy: +17 ± 2 kJ/mol
barrier: 178 ± 2 kJ/mol

reactant: O=CCOC(F)=S
product: C=COSC(=O)F
reaction energy: +35 ± 2 kJ/mol
barrier: 202 ± 2 kJ/mol

reactant: O=CCOC(F)=S
product: FC1(S)OC=CO1
reaction energy: +20 ± 2 kJ/mol
barrier: 206 ± 2 kJ/mol

reactant: O=CCOC(F)=S
product: O=C1COC(F)S1
reaction energy: -70 ± 2 kJ/mol
barrier: 237 ± 2 kJ/mol

reactant: O=CCOC(F)=S
product: C=C=O.O=C(F)S
reaction energy: +4 ± 2 kJ/mol
barrier: 245 ± 2 kJ/mol

reactant: O=CCOC(F)=S
product: O=C=S.O=CCF
reaction energy: -63 ± 2 kJ/mol
barrier: 291 ± 2 kJ/mol

reactant: O=CCOC(F)=S
product: O/C=C/OC(F)=S
reaction energy: +44 ± 2 kJ/mol
barrier: 311 ± 2 kJ/mol


reactant: CC(C)(Br)C=C=C=N
product: CC(C)=CC(Br)=C=N
reaction energy: -38 ± 2 kJ/mol
barrier: 177 ± 9 kJ/mol

reactant: CC(C)(Br)C=C=C=N
product: CC1(C)C(=C=N)C1Br
reaction energy: +24 ± 2 kJ/mol
barrier: 190 ± 9 kJ/mol

reactant: CC(C)(Br)C=C=C=N
product: Br.C=C(C)C=C=C=N
reaction energy: +74 ± 2 kJ/mol
barrier: 191 ± 3 kJ/mol

reactant: CC(C)(Br)C=C=C=N
product: C#CC=N.C=C(C)Br
reaction energy: +100 ± 2 kJ/mol
barrier: 254 ± 2 kJ/mol

reactant: CC(C)(Br)C=C=C=N
product: CC(C=C=C=N)CBr
reaction energy: +13 ± 2 kJ/mol
barrier: 282 ± 2 kJ/mol

reactant: CC(C)(Br)C=C=C=N
product: CC(C)(Br)/C=C\C#N
reaction energy: -152 ± 2 kJ/mol
barrier: 292 ± 2 kJ/mol

reactant: CC(C)(Br)C=C=C=N
product: C[C@]1(Br)C[C@@H]1C#CN
reaction energy: +33 ± 2 kJ/mol
barrier: 331 ± 9 kJ/mol


reactant: CC1=CC(=O)C1(Cl)N=O
product: CC1=CC(=O)[N+]([O-])=C1Cl
reaction energy: -103 ± 3 kJ/mol
barrier: 54 ± 3 kJ/mol

reactant: CC1=CC(=O)C1(Cl)N=O
product: CC1(C=C=O)ON=C1Cl
reaction energy: -18 ± 3 kJ/mol
barrier: 114 ± 3 kJ/mol

reactant: CC1=CC(=O)C1(Cl)N=O
product: C=C=CC(=O)/C(Cl)=N/O
reaction energy: -12 ± 3 kJ/mol
barrier: 216 ± 3 kJ/mol

reactant: CC1=CC(=O)C1(Cl)N=O
product: C=C1C=C([O-])C1(Cl)[NH+]=O
reaction energy: +123 ± 9 kJ/mol
barrier: 247 ± 9 kJ/mol


reactant: C/C(F)=C/CO.CC=C=CPC
product: C/C=C1\[C@H](PC)[C@H](CO)[C@]1(C)F
reaction energy: -135 ± 4 kJ/mol
barrier: 138 ± 4 kJ/mol


reactant: CCCC(F)=C=CN
product: CCCC#CC=N.F
reaction energy: +35 ± 2 kJ/mol
barrier: 138 ± 2 kJ/mol

reactant: CCCC(F)=C=CN
product: C=CC.NCC#CF
reaction energy: +194 ± 2 kJ/mol
barrier: 289 ± 2 kJ/mol

reactant: CCCC(F)=C=CN
product: CCC.N=CC#CF
reaction energy: +169 ± 2 kJ/mol
barrier: 397 ± 2 kJ/mol